Calculated barriers (gas phase, no zero-point energy; closed-shell steps only)

reaction, barrier (kcal/mol)
CC1=C(S)CN=C1O>>CC1=C(O)N=CC1S,37.4 ± 0.6
CC1=C(S)CN=C1O>>CC1=C(S)CNC1=O,41.9 ± 0.6
CC1=C(S)CN=C1O>>C=N/C(O)=C(/C)C=S,57.0 ± 2.1
COCC1(C=S)CCC1>>C=CC/C(=C\S)COC,44.3 ± 2.1
COCC1(C=S)CCC1>>COCC1=CSCCC1,47.1 ± 2.1
COCC1(C=S)CCC1>>C=S.COC=C1CCC1,55.8 ± 0.6
COCC1(C=S)CCC1>>COCC1(CS)C=CC1,63.8 ± 0.6
COCC1(C=S)CCC1>>CC(=S)C1(CO)CCC1,102.0 ± 2.1
N[C@@H]1C(Cl)=NNC[C@H]1O>>C=CO.N=N/C(Cl)=C/N,58.3 ± 0.7
N[C@@H]1C(Cl)=NNC[C@H]1O>>NC1=CCNN=C1Cl.O,66.2 ± 0.6
N[C@@H]1C(Cl)=NNC[C@H]1O>>[NH3+]C1C(Cl)=NNC[C-]1O,72.5 ± 0.6
N[C@@H]1C(Cl)=NNC[C@H]1O>>NC1C=CNN=C1Cl.O,75.4 ± 0.7
N[C@@H]1C(Cl)=NNC[C@H]1O>>N=C[C@@H](O)[C@H](N)C(=N)Cl,86.1 ± 0.6